Calculated reactions, lowest barriers found (gas phase, electronic energies; reactants and products apart; machine-learned potential)

C#CCN(N)/C(P)=C(\C)N

| product | barrier (kcal/mol) | reaction energy (kcal/mol) | kind |
|---|---|---|---|
| C=C=CC(C)(N)/C(P)=N\N | 41.2 ± 0.8 | -11.1 ± 0.7 | [3,3] sigmatropic shift |

BO.C[Si](C)(Cl)COC(F)(F)F

| product | barrier (kcal/mol) | reaction energy (kcal/mol) | kind |
|---|---|---|---|
| C[Si](C)(COC(F)(F)F)[OH+][BH2-]Cl | 20.8 ± 0.8 | -1.6 ± 0.8 |  |
| BO[Si](C)(Cl)COC(F)(F)F.C | 52.3 ± 0.8 | -23.3 ± 0.8 |  |
| C[Si](C)(C)Cl.OBOC(F)(F)F | 53.3 ± 0.8 | -53.5 ± 0.8 |  |

C=P(C)(C)C.C[Si](C)(Cl)CN

| product | barrier (kcal/mol) | reaction energy (kcal/mol) | kind |
|---|---|---|---|
| C[Si](C)(Cl)CNP(C)(C)(C)C | 18.9 ± 0.8 | -9.3 ± 0.8 | addition |
| C[Si](Cl)(CN)CP(C)(C)(C)C | 56.4 ± 0.8 | +3.0 ± 0.8 |  |
| C.C=P(C)(C)NC[Si](C)(C)Cl | 66.2 ± 0.8 | -12.5 ± 0.8 |  |

CN(C)N(CN=O)C1=CN1

| product | barrier (kcal/mol) | reaction energy (kcal/mol) | kind |
|---|---|---|---|
| C[N+]1(C)C=C([NH-])N1CN=O | 16.0 ± 0.7 | -19.1 ± 0.7 | [1,4] shift of a group |
| C=NOC1N/C1=N\N(C)C | 20.0 ± 0.7 | -47.6 ± 0.7 | [3,3] sigmatropic shift |
| CNC.O=NC/N=C1C=N/1 | 33.1 ± 2.1 | -24.3 ± 0.7 | loss of dimethylamine |